Isomers by computed energy, kcal/mol (gas phase, electronic energies; best shapes found; from a machine-learned potential, ±0.6 kcal/mol)

isomer,energy
NC[C@]12CCC[C@@H]1SC[C@H]2F,0
C=C1SC[C@@H](F)[C@]1(CC)CN,5
C=C(F)C(CC)(CN)C(C)=S,23

---

isomer,energy
CCN([O-])C(=[NH2+])C(=N)N,0
CCN(O)C(=[NH2+])C(=N)[NH-],23
CCN([O-])C(=[NH2+])C1NN1,46
CCN(O)C(N)=C1NN1,70

---

isomer,energy
CN1CCC(=O)PN1,0
CN1CC/C(=[PH+]\[O-])N1,13
CN1CCC2(N1)OP2,16
CN1CCC(O[PH-])=[NH+]1,30

---

isomer,energy
CSC1=C(CO)OC(C)C1,0
CC/C=C(/SC)C(=O)CO,0
C/C=C/C(SC)=C(\O)CO,7
CCCC1(SC)OCC1=O,10
CS/C(=C(/O)CO)C1CC1,19

---

isomer,energy
CC(N)C(=O)NO,0
CC(N)C(=O)ON,1
CC(N)/C(O)=[NH+]/[O-],12
C[C@@H](N)[C@@]1(O)NO1,20
C/C(N)=C(/O)NO,21

---

isomer,energy
CC(F)(C=O)C(=O)Cl,0
O=C(Cl)[C@@]1(F)C[C@H]1O,16
O=CC/C(F)=C(\O)Cl,17
O/C=C\C(F)=C(/O)Cl,20
O[C@]1(Cl)O[C@@H]2C[C@@]21F,43